Loss of hydrogen chloride: 23 computed examples (gas phase, electronic energies; products apart; closed-shell steps only)

reaction energy, barrier in kJ/mol
C=NC(Cl)(CO)NSC → C=N/C(CO)=N\SC.Cl: 45 ± 3, 97 ± 3
CC(C)[C@H](C)P(C)[C@@H](N)Cl → CC(C)C(C)P(C)C=N.Cl: 69 ± 3, 118 ± 3
CC1=CC[C@H](C)[C@](C)(Cl)C1 → C=C1CC(C)=CCC1C.Cl: 91 ± 3, 201 ± 3
CCC(Cl)(Br)C(C)C → CCC(Br)=C(C)C.Cl: 66 ± 2, 222 ± 2
CCNSCCCCl → C=CCSNCC.Cl: 84 ± 2, 246 ± 2
CSC(F)Cl → Cl.[CH2-]/[S+]=C/F: 257 ± 2, 247 ± 2
C=CCC(F)Cl → C=C/C=C/F.Cl: 70 ± 2, 249 ± 2
CCC(F)Cl → C/C=C/F.Cl: 87 ± 1, 249 ± 2
CC(=O)CC(F)Cl → CC(=O)/C=C\F.Cl: 90 ± 2, 250 ± 2
OCCC(F)Cl → Cl.OC/C=C\F: 90 ± 2, 257 ± 2
NCC(F)Cl → Cl.N/C=C/F: 87 ± 2, 261 ± 1
N#CCC(F)Cl → Cl.N#C/C=C\F: 76 ± 2, 263 ± 2
OCC(F)Cl → Cl.FC1CO1: 116 ± 1, 264 ± 2
COCC(F)Cl → CO/C=C/F.Cl: 84 ± 2, 264 ± 2
FC(Cl)C1CC1 → Cl.FC=C1CC1: 132 ± 2, 269 ± 2
OCC(F)Cl → Cl.O=CCF: 51 ± 1, 271 ± 1
FC(Cl)CCl → Cl.F/C=C/Cl: 94 ± 1, 275 ± 1
C=C(Cl)C(C)(C)CC → C#CC(C)(C)CC.Cl: 129 ± 2, 281 ± 2
CC[C@H](CCl)O[C@H](C)OC#N → C=C(CC)OC(C)OC#N.Cl: 67 ± 3, 281 ± 3
NC1(N)[C@H](F)[C@H]1CCl → C=C1C(F)C1(N)N.Cl: 135 ± 2, 304 ± 3
C=CC(F)Cl → Cl.FC1C=C1: 185 ± 1, 313 ± 2
N[C@H]1C[C@@](N)(Cl)[C@]1(F)[SiH3] → Cl.NC1=C[C@H](N)[C@@]1(F)[SiH3]: 74 ± 3, 317 ± 3
CO/C(SCCN)=C(\C)Cl → C=C=C(OC)SCCN.Cl: 134 ± 3, 332 ± 3